Computed activation energies (electronic energies, gas phase; relative to separate molecules; ±0.8 kcal/mol)

reaction, barrier (kcal/mol)
ClC1=CCCS1.O/C(Cl)=C1/CS1 -> O=C(Cl)[C@@]1([C@]2(Cl)CCCS2)CS1 | 19